Calculated barriers (gas phase, no zero-point energy; closed-shell steps only; machine-learned potential)

Reactant: COC(=O)c1ccc(P(C)(C)=O)cc1
Product: C=P(C)(O)c1ccc(C(=O)OC)cc1
Barrier: 242 ± 4 kJ/mol

Reactant: C=Cc1ccc(C(=O)N=[N+]=[N-])cc1
Product: C=Cc1ccc(N=C=O)cc1.N#N
Barrier: 133 ± 4 kJ/mol

Reactant: C=Cc1ccc(C(=O)N=[N+]=[N-])cc1
Product: C=CC1=CC(N=[N+]=[N-])C(=C=O)C=C1
Barrier: 250 ± 4 kJ/mol

Reactant: C#Cc1ccc([SiH3])cc1
Product: C#CC1=CC2[SiH2]C2=CC1
Barrier: 436 ± 3 kJ/mol

Reactant: CCc1ccc(CN)cc1
Product: C=N.CCc1ccccc1
Barrier: 441 ± 3 kJ/mol

Reactant: CS(=O)(=O)c1ccc(S)cc1
Product: C=S(=O)(O)c1ccc(S)cc1
Barrier: 267 ± 3 kJ/mol

Reactant: CS(=O)(=O)c1ccc(S)cc1
Product: CS(=O)(=O)C1=CCC(=S)C=C1
Barrier: 275 ± 3 kJ/mol

Reactant: CS(=O)(=O)c1ccc(S)cc1
Product: CS(=O)(=O)C1C=CC(=S)C=C1
Barrier: 375 ± 3 kJ/mol

Reactant: COCc1ccc(C2CC2)cc1
Product: C=C1C=CC(C2CC2)=CC1.C=O
Barrier: 271 ± 2 kJ/mol

Reactant: COCc1ccc(C2CC2)cc1
Product: COCC1=CCC(C2CC2)=C=C1
Barrier: 442 ± 2 kJ/mol

Reactant: COC(=O)c1ccc(OS(=O)(=O)O)cc1
Product: COC(=O)c1ccc(O)cc1.O=S(=O)=O
Barrier: 155 ± 4 kJ/mol

Reactant: Brc1ccc(-c2cccs2)cc1
Product: BrC1=C[C@@H]2C(=C3SC=C[C@H]32)C=C1
Barrier: 316 ± 4 kJ/mol

Reactant: CC(C)(C)c1ccc(CO)cc1
Product: C=O.CC(C)(C)c1ccccc1
Barrier: 375 ± 2 kJ/mol

Reactant: COC(=O)c1ccc(C(C)(C)C)cc1
Product: C=O.CC(C)(C)c1ccc([C]O)cc1
Barrier: 439 ± 2 kJ/mol

Reactant: O=[N+]([O-])c1ccc(C(F)(F)F)cc1
Product: O=NOc1ccc(C(F)(F)F)cc1
Barrier: 266 ± 4 kJ/mol

Reactant: O=[N+]([O-])c1ccc(C(F)(F)F)cc1
Product: [O-][N+]1=C2C=CC(C(F)(F)F)=CC2O1
Barrier: 276 ± 4 kJ/mol

Reactant: O=[N+]([O-])c1ccc(C(F)(F)F)cc1
Product: O=[N+]1C2=CC=C(C(F)(F)F)[C@@H]([O-])[C@H]21
Barrier: 598 ± 4 kJ/mol

Reactant: Cc1ccc(-c2ccc(C3CO3)cc2)cc1
Product: Cc1ccc(-c2ccc(CC=O)cc2)cc1
Barrier: 220 ± 9 kJ/mol